Ring opening: 15 computed examples (gas phase, electronic energies; closed-shell steps only; from a machine-learned potential)

barrier, reaction energy in kcal/mol
C/N=C1\C(N=O)=CC1N → CN=C=C(/C=C/N)N=O: 24 ± 1, -10 ± 1
NNC1(CBr)NC=C1P → N=C/C(P)=C(/CBr)NN: 35 ± 1, -23 ± 1
C[C@H]1N[C@@]1(C)CO → C/C=[NH+]\[C-](C)CO: 67 ± 2, 28 ± 1
C=C(Cl)O/C(C)=C1/C=CC1 → C=CC=C=C(C)OC(=C)Cl: 42 ± 1, 3 ± 1
OC12COC1=NO2 → O=NC1=C(O)CO1: 24 ± 1, -23 ± 1
N=N[C@]1([C@H](N)F)NO1 → N=N/C(=[NH+]/[O-])C(N)F: 42 ± 2, -8 ± 1
COCc1ncoc(=S)n1 → COC/C(N=C=S)=N/C=O: 11 ± 1, -3 ± 1
CC1=C(CO)C(C)O1 → C/C=C(\CO)C(C)=O: 26 ± 1, -25 ± 1
COC1(O)CON1N=O → COC(O)(C[O-])N=[N+]=O: 32 ± 2, 20 ± 2
CS[C@H]1N2CCN[C@]12C → CS/C=[N+]1\CCN[C-]1C: 39 ± 1, 18 ± 1
CN1CC=C1C(N)=O → C=C/C(=N/C)C(N)=O: 30 ± 1, -12 ± 1
NNC1(CBr)NC=C1P → N=C/C(P)=C(\CBr)NN: 13 ± 1, -16 ± 1
CN(N)C1(C)NCS1 → C=[NH+]C(C)([S-])N(C)N: 37 ± 1, 21 ± 1
C=C1OC(O)=C1Cl → C=C=C(Cl)C(=O)O: 20 ± 1, -27 ± 1
C1CN2NC12 → [CH-]1CCN=[NH+]1: 39 ± 2, -17 ± 1